Loss of ammonia, calculated barrier (gas phase, no zero-point energy; closed-shell steps only; from a machine-learned potential, ±0.6 kcal/mol)

(barrier; kcal/mol)
CON(C)C(N)(O)CSC>>CON(C)C(=O)CSC.N  35.9
C/C(N)=C(\N)CN>>C=C(N)C(C)=N.N  37.5
CN=C=C(O)C(N)O>>C/N=C/C(=O)C=O.N  44.3
CN(SN)C(C)(N)NCN>>C=NC(C)(N)N(C)SN.N  53.5
CC=C=CC(N)(N)N>>CC=C=CC(=N)N.N  54.6
C/C(N)=C/SN>>CC(N)=C=S.N  63.1
CC(N)/C=C\CO>>C/C=C/CC=O.N  64.8
CCO[C@@H](CF)[C@H](S)CN>>C=C(S)C(CF)OCC.N  65.4
C=C(O)C(=O)/C=N/N>>C=C(O)C(=O)C#N.N  65.6
N[C@@H]1CC[C@@H](Br)C1=S>>N.S=C1C=CCC1Br  69.4
C/C(=C(\F)Cl)C(C)N>>C=C/C(C)=C(/F)Cl.N  74.1
C=C[C@@H](S)OC[C@H](C)N>>C=CCOC(S)C=C.N  79.1